[R][SiH2]Cl with cyclopentadiene (addition): calculated barriers against R (gas phase, no zero-point energy; relative to separate molecules; lowest routes found; ±0.7 kcal/mol)

R = fluoro: C1=CCC=C1.F[SiH2]Cl → F[Si@H](Cl)[C@H]1C=CCC1

barrier, reaction energy (kcal/mol)
R = allyl, 26.7, -28.1
R = fluoro, 25.9, -29.1
R = ethynyl, 26.8, -28.8
R = acetamido, 23.9, -29.3
R = oxiranyl, 23.8, -28.6